[1,5] hydrogen shift, calculated (gas phase, no zero-point energy; closed-shell steps only)

barrier, reaction energy in kcal/mol
CS(=O)CC(=[NH2+])[N+](=O)[O-] | C[S+](O)CC(=N)[N+](=O)[O-] | 0.3 ± 0.6 | -4.9 ± 0.6
C/C=N\C(=O)C(C)C | C=C/N=C(\O)C(C)C | 32.8 ± 0.6 | +7.1 ± 0.6
CC1(C)CC=CC=C1O | CC1(C)C=CC=CC1O | 45.5 ± 0.4 | +5.0 ± 0.4
C/C=C(\SC)C(=O)CCCF | C=C/C(SC)=C(\O)CCCF | 67.0 ± 0.8 | +10.2 ± 0.8
C/C(O)=C(N)/C=C\O | CC(=O)/C(N)=C\CO | 37.3 ± 0.6 | -2.5 ± 0.6
C=NC1=CC(COC)O1 | C/N=C1\C=C(COC)O1 | 94.8 ± 0.6 | -1.2 ± 0.6